Reactions found by calculation (gas phase, electronic energies; relative to separate molecules; machine-learned potential, ±0.04 eV)

reactant: CS(=O)(=O)C=[C:1]=[O:2].c1c[cH:4]cn[cH:3]1
product: CS(=O)(=O)/C=[C:1]1\[O:2][C@H:4]2C=C[C@@H:3]1N=C2
bonds: formed C1–C3, O2–C4
barrier: 1.56 eV
reaction energy: 0.63 eV

reactant: CS(=O)(=O)[CH:1]=[C:2]=O.c1c[cH:4]nc[cH:3]1
product: CS(=O)(=O)[C@H:1]1[C:2](=O)[C@H:4]2C=C[C@@H:3]1C=N2
bonds: formed C1–C3, C2–C4
barrier: 1.63 eV
reaction energy: -0.34 eV

reactant: CS(=O)(C=[C:1]=O)=[O:2].c1c[cH:4][cH:3]cn1
product: CS1(=O)=C[C:1](=O)[CH:3]2C=NC=C[CH:4]2[O:2]1
bonds: formed C1–C3, O2–C4
barrier: 1.94 eV
reaction energy: 1.20 eV

reactant: CS(=O)(C=[C:1]=O)=[O:2].c1cn[cH:4][cH:3]c1
product: CS1(=O)=C[C:1](=O)[CH:3]2C=CC=N[CH:4]2[O:2]1
bonds: formed C1–C3, O2–C4
barrier: 1.99 eV
reaction energy: 1.13 eV

reactant: CS(=O)(=O)[CH:1]=[C:2]=O.c1c[cH:4]cc[n:3]1
product: CS(=O)(=O)[CH:1]1[C:2](=O)[N:3]2C=C[CH:4]1C=C2
bonds: formed C1–C4, C2–N3
barrier: 2.07 eV
reaction energy: 0.35 eV

reactant: CS(=O)(C=[C:1]=O)=[O:2].c1cn[cH:4][cH:3]c1
product: CS1(=O)=C[C:1](=O)[CH:4]2N=CC=C[CH:3]2[O:2]1
bonds: formed C1–C4, O2–C3
barrier: 2.33 eV
reaction energy: 1.34 eV

reactant: CC[CH:1]=[C:2]=O.c1c[cH:4]nc[cH:3]1
product: CC[C@@H:1]1[C:2](=O)[C@H:4]2C=C[C@@H:3]1C=N2
bonds: formed C1–C3, C2–C4
barrier: 1.71 eV
reaction energy: -0.42 eV

reactant: C[CH2:2]C=[C:1]=O.c1c[cH:4][cH:3]cn1
product: C/[CH:2]=C/[C:1](=O)[CH:4]1C=CN=C[CH2:3]1
bonds: broken C2–H5; formed C1–C4, H5–C3
barrier: 2.36 eV
reaction energy: 0.06 eV

reactant: CO[CH2:2]C=[C:1]=O.c1cc[cH:4][n:3]c1
product: CO/[CH:2]=C/[C:1](=O)[N:3]1C=CC=C[CH2:4]1
bonds: broken C2–H5; formed C1–N3, H5–C4
barrier: 1.83 eV
reaction energy: -0.57 eV

reactant: CO[CH2:2]C=[C:1]=O.c1cn[cH:4][cH:3]c1
product: CO/[CH:2]=C/[C:1](=O)[CH:3]1C=CC=N[CH2:4]1
bonds: broken C2–H5; formed C1–C3, H5–C4
barrier: 2.51 eV
reaction energy: -0.08 eV

reactant: COC[CH:1]=C=[O:2].c1cn[cH:4][cH:3]c1
product: COC[C:1]#C[O:2][CH:4]1N=CC=C[CH2:3]1
bonds: broken C1–H5; formed O2–C4, H5–C3
barrier: 2.90 eV
reaction energy: 2.02 eV

reactant: COCC=[C:1]=[O:2].c1c[cH:3]c[cH:4]n1
product: COC/C=[C:1](\[OH:2])[CH:4]1C=[C:3]=CC=N1
bonds: broken C3–H5; formed C1–C4, O2–H5
barrier: 4.43 eV
reaction energy: 2.31 eV

reactant: O=C=C[CH:1]=[CH2:2].c1c[cH:4]nc[cH:3]1
product: O=C=C[C@@H:1]1[CH2:2][C@@H:3]2C=C[C@H:4]1N=C2
bonds: formed C1–C4, C2–C3
barrier: 1.38 eV
reaction energy: -0.08 eV

reactant: O=[C:1]=CC=[CH2:2].c1cn[cH:4][cH:3]c1
product: O=[C:1]1C=C[CH2:2][C@@H:4]2N=CC=C[C@H:3]12
bonds: formed C1–C3, C2–C4
barrier: 1.53 eV
reaction energy: -0.79 eV

reactant: O=[C:1]=CC=[CH2:2].c1c[cH:4][cH:3]cn1
product: O=[C:1]1C=C[CH2:2][C@@H:3]2C=NC=C[C@H:4]12
bonds: formed C1–C4, C2–C3
barrier: 1.70 eV
reaction energy: -0.68 eV

reactant: C=C[CH:1]=[C:2]=O.c1c[cH:4]nc[cH:3]1
product: C=C[C@H:1]1[C:2](=O)[C@H:4]2C=C[C@@H:3]1C=N2
bonds: formed C1–C3, C2–C4
barrier: 1.77 eV
reaction energy: -0.22 eV

reactant: O=C=C[CH:1]=[CH2:2].c1c[cH:4]cc[n:3]1
product: O=C=C[CH:1]1[CH2:2][CH:4]2C=C[N:3]1C=C2
bonds: formed C1–N3, C2–C4
barrier: 1.77 eV
reaction energy: 0.72 eV

reactant: O=[C:1]=CC=[CH2:2].c1cnc[cH:3]c1
product: O=[C:1](/C=C\[CH3:2])[c:3]1cccnc1
bonds: broken C3–H4; formed C1–C3, C2–H4
barrier: 1.99 eV
reaction energy: -1.26 eV